Easiest reactions found, calculated (electronic energies, gas phase; reactants and products apart; ±0.5 kcal/mol)

reaction, reaction energy, barrier (kcal/mol)
N#CC1CCC1.[SiH4] -> [SiH3]/N=C/C1CCC1 | -18.8 | 51.3
N#CC1CCC1.[SiH4] -> N=C([SiH3])C1CCC1 | -6.9 | 67.1
N#CC1CCC1.[SiH4] -> N#CC1([SiH3])CCC1.[H][H] | 6.0 | 77.5
N#CC1CCC1.[SiH4] -> N#C[C@@H]1C[C@@H]([SiH3])C1.[H][H] | 6.7 | 78.7